Isomers, calculated energies in kcal/mol (gas phase, no zero-point energy; best shapes found; machine-learned potential, ±0.5 kcal/mol)

isomer,energy
C[SiH2]N=C=[NH+]C(C)(C)C,0.0
CC(C)(C)[NH+]=C=NC[SiH3],38.0
CC(C)C[NH+]=C=NC[SiH3],43.8

---

isomer,energy
N=C=CCCl,0.0
C=C=NCCl,4.4
C#CNCCl,18.1
C=[C-]/[NH+]=C/Cl,49.9

---

isomer,energy
C/C=C(Cl)\C=C\CCO,0.0
C=C/C(Cl)=C\CCCO,3.5
CC/C(Cl)=C\[C@@H]1C[C@@H]1O,9.9
C[C@@H]1C(Cl)=C[C@@H]1CCO,10.3
OCC/C=C/C1(Cl)CC1,13.1

---

isomer,energy
Cc1cccc(CC(=O)O)c1,0.0
Cc1cccc(C=C(O)O)c1,21.5
CC1=C[C@@H]2CC(=O)O[C@H]2C=C1,31.6
CC1=C[C@@H]2C=C(O)O[C@H]2C=C1,58.7